Computed reactions, easiest found (gas phase, electronic energies; reactants and products apart; closed-shell steps only; from a machine-learned potential)

reaction, reaction energy, barrier (kJ/mol)
C#CC(C)N=C.CC(C)=N[SiH3] >> C=NC(C)=C=CC(C)(C)N[SiH3]  -104 ± 3  123 ± 3
C#CC(C)N=C.CC(C)=N[SiH3] >> C#C/C(C)=N\CC(C)(C)N[SiH3]  -121 ± 3  127 ± 3
C#CC(C)N=C.CC(C)=N[SiH3] >> C=NC(C)C(=C)N([SiH3])C(=C)C  -134 ± 3  169 ± 3
C#CC(C)N=C.CC(C)=N[SiH3] >> C#CC(C)N(C)[SiH2]N=C(C)C  -167 ± 3  172 ± 3
CCC(=C=O)C(N)=S >> CCC(=C=O)C(=N)S  54 ± 2  161 ± 2
CCC(=C=O)C(N)=S >> CC1C(=O)/C1=C(\N)S  174 ± 2  248 ± 3
CCC(=C=O)C(N)=S >> CCC1C(=N)SC1=O  -12 ± 2  251 ± 2
CCC(=C=O)C(N)=S >> CCC#CO.N=C=S  216 ± 2  267 ± 2
CCC(=C=O)C(N)=S >> CC/C(C=O)=C1/NS1  162 ± 2  277 ± 2
CCC(=C=O)C(N)=S >> C=C.NC(S)=C=C=O  200 ± 2  278 ± 2
CC1=C(N)COCC1 >> C=C/C(C)=C(/N)CO  37 ± 2  323 ± 2
CC1=C(N)COCC1 >> CC1=C([NH3+])[CH-]OCC1  297 ± 3  334 ± 2
CC1=C(N)COCC1 >> CC1=CCOCC1=N.[H][H]  125 ± 2  384 ± 3
CC#C/C(C)=C(/O)NN >> CC=C=C(C)/C(O)=N/N  -41 ± 3  161 ± 3
CC#C/C(C)=C(/O)NN >> CC#CC(C)/C(O)=[NH+]\[NH-]  119 ± 3  209 ± 3
CC#C/C(C)=C(/O)NN >> CC#CC(C)C(=O)NN  -75 ± 3  216 ± 3
CC#C/C(C)=C(/O)NN >> CC#CC(C)=C=NN.O  113 ± 3  320 ± 3
C1=CC=CCC=1 >> C#C/C=C\C=C  -54 ± 1  107 ± 1
C1=CC=CCC=1 >> C1#CCCC=C1  50 ± 1  213 ± 1
C1=CC=CCC=1 >> C1=CC2CC=C12  114 ± 1  235 ± 1
C=C=C=C=N[C@@H]1[C@H]2C[C@]21C >> C=C=C=C/N=C\C1CC1=C  -28 ± 3  202 ± 3
C=C=C=C=N[C@@H]1[C@H]2C[C@]21C >> C=C=C=C/N=C/C1CC1=C  -42 ± 3  234 ± 3
C=C=C=C=N[C@@H]1[C@H]2C[C@]21C >> C[C@@]12CC#C[C]/N=C\[C@H]1C2  65 ± 3  271 ± 9
C=CC(C)(NC)C(=C)C(=C)S >> C=C1C(=S)CCCC1(C)NC  -118 ± 3  184 ± 3
C=CC(C)(NC)C(=C)C(=C)S >> C=C1SCCC(C)(NC)C1=C  -95 ± 3  217 ± 9
C=CC(C)(NC)C(=C)C(=C)S >> C=CC(C)(NC)C(=C)C(C)=S  -16 ± 3  221 ± 3
C#CC(Br)=C=C.FC1CC=C1S >> C=C=C(Br)C(=C)[C@@H]1C[C@@H](F)C1=S  -194 ± 4  85 ± 4
C#CC(Br)=C=C.FC1CC=C1S >> C=C=C(Br)C(=C)[C@@H]1C[C@H](F)C1=S  -196 ± 4  87 ± 4
C#CC(Br)=C=C.FC1CC=C1S >> C#C/C(Br)=C(/C)[C@@H]1C[C@H](F)C1=S  -198 ± 4  93 ± 4
C#CC(Br)=C=C.FC1CC=C1S >> C=C1C(Br)=C=C[C@@H]2C[C@H](F)[C@]12S  -173 ± 4  102 ± 4
C#CC(Br)=C=C.FC1CC=C1S >> C#C[C-](Br)C(=C)[SH+]C1=CCC1F  109 ± 4  121 ± 4
C#CC(Br)=C=C.FC1CC=C1S >> C=C=C(Br)C(=C)C1CC(F)=C1S  -186 ± 4  140 ± 4
N=CC1(N)CCC(=S)C1 >> N.N=CC1=CC(=S)CC1  35 ± 3  233 ± 3
N=CC1(N)CCC(=S)C1 >> NC1(C=[NH2+])CC=C([S-])C1  132 ± 3  251 ± 3
N=CC1(N)CCC(=S)C1 >> C=C(S)CCC(N)=C=N  135 ± 3  264 ± 3
N=CC1(N)CCC(=S)C1 >> N=CC1(N)CC=C(S)C1  18 ± 3  280 ± 3
N=CC1(N)CCC(=S)C1 >> N=C[C@@]12CC[C@@](S)(C1)N2  78 ± 3  288 ± 3
N=CC1(N)CCC(=S)C1 >> N[C@@H]1N[C@@]12CCC(=S)C2  65 ± 3  309 ± 3
N=CC1(N)CCC(=S)C1 >> CCC(=S)CC(=N)C=N  46 ± 3  426 ± 3
CCN1C=CSC(F)=C1Cl >> CC[N+]1=C[C@@H]2S[C@]2(F)[C-]1Cl  66 ± 3  122 ± 3
CCN1C=CSC(F)=C1Cl >> C=C.FC1SC=CN=C1Cl  62 ± 3  228 ± 3
CCN1C=CSC(F)=C1Cl >> C=C.FC1=C(Cl)N=CCS1  75 ± 3  242 ± 3
CCN1C=CSC(F)=C1Cl >> C#C.CC/N=C(\Cl)C(F)=S  170 ± 3  266 ± 3
CCN1C=CSC(F)=C1Cl >> CCC1C=[S+][C-](F)C(Cl)=N1  77 ± 3  327 ± 9
C=C(C)/C(=C(\O)S)C(C)C >> CC(C)=C(C(=O)S)C(C)C  -71 ± 3  94 ± 3
C=C(C)/C(=C(\O)S)C(C)C >> C=C(C)C(=C=S)C(C)C.O  44 ± 3  169 ± 3
C=C(C)/C(=C(\O)S)C(C)C >> C=C(C)C(C(O)=S)C(C)C  -49 ± 3  203 ± 3
C=C(C)/C(=C(\O)S)C(C)C >> C=C(C)C(=C=O)C(C)C.S  40 ± 3  223 ± 3
C=C(C)/C(=C(\O)S)C(C)C >> CC(C)=C1C(C)(C)C1(O)S  62 ± 3  275 ± 9
C=C(C)/C(=C(\O)S)C(C)C >> C.C=C=C(C(=O)S)C(C)C  48 ± 3  290 ± 3
C=C(C)/C(=C(\O)S)C(C)C >> C=CC.CC(C)=C=C(O)S  160 ± 3  292 ± 3
C=C=CC#CNC >> CN=C=C1C=C1C  60 ± 2  219 ± 2
C=C=CC#CNC >> C=CC=C=[C-][NH+]=C  75 ± 9  257 ± 2
C=C=CC#CNC >> C=C=CC1=CN1C  134 ± 2  298 ± 2